Computed reactions, easiest found (electronic energies, gas phase; relative to separate molecules; from a machine-learned potential)

{"reactant": "CN(C)/C=C/N.OC#CCCl", "reactions_kj_mol": [{"product": "CN(C)CC(N)C(=C=O)CCl", "barrier": 21, "reaction_energy": -226, "error": 3, "type": "addition"}, {"product": "CN(C)C(C=N)/C(O)=C/CCl", "barrier": 66, "reaction_energy": -232, "error": 3, "type": "addition"}, {"product": "CN(/C=C/N)CC([C]O)CCl", "barrier": 176, "reaction_energy": -29, "error": 9, "type": "addition"}, {"product": "CN(C)/C=C(/N)C([C]O)CCl", "barrier": 239, "reaction_energy": -30, "error": 9, "type": "addition"}]}